Isomers, calculated energies in eV (gas phase, no zero-point energy; best shapes found; ±0.03 eV)

S=C1OCSC12C=C2Cl  0.00
O=CSC1C(Cl)=C1C=S  0.18
S=C1OCSC2C(Cl)=C12  0.36
S=COC(=S)C1=CC1Cl  0.44
S=COC(=S)C1C=C1Cl  0.54
ClC1=CC/1=C1\OCSS1  0.88
S[C@@]12OCS[C@@]13C(Cl)=C32  1.58